Easiest reactions found, calculated (gas phase, no zero-point energy; machine-learned potential, ±3 kJ/mol)

F[B-](F)(F)/[O+]=C/c1ccco1

| product | barrier (kJ/mol) | reaction energy (kJ/mol) |
|---|---|---|
| FB(F)OC(F)c1ccco1 | 125 | 50 |